Calculated reactions, lowest barriers found (electronic energies, gas phase; products apart; closed-shell steps only; ±0.6 kcal/mol)

Reactions of S/C=N/C=C\Cl
  S=CN/C=C\Cl   barrier 29.7 kcal/mol, ΔE = -12.4 kcal/mol
  S[C@H]1N=C[C@H]1Cl   barrier 45.5 kcal/mol, ΔE = 11.6 kcal/mol
Reactions of C#CN1CCC2=NCC21
  C#CN1C=C(N=C)CC1   barrier 22.3 kcal/mol, ΔE = -17.8 kcal/mol
  C#CN(C=C)CCC#N   barrier 57.6 kcal/mol, ΔE = -27.7 kcal/mol
  C=C=NCCC1=NC=C1   barrier 58.2 kcal/mol, ΔE = 15.3 kcal/mol
Reactions of C/N=C(\CP)NN
  CN/C(CP)=N/N   barrier 47.0 kcal/mol, ΔE = -2.4 kcal/mol
  CNC1(NN)CP1   barrier 50.7 kcal/mol, ΔE = 13.6 kcal/mol
  CN=C=NN.CP   barrier 92.4 kcal/mol, ΔE = 28.3 kcal/mol
Reactions of N/C(F)=C1\N=C(F)CC=C1Cl
  F.N=C=C1N=C(F)CC=C1Cl   barrier 65.6 kcal/mol, ΔE = 24.1 kcal/mol
  NC(F)c1nc(F)ccc1Cl   barrier 67.2 kcal/mol, ΔE = -21.6 kcal/mol